Substituent effects on [R]CC(=O)S, computed (electronic energies, gas phase; closed-shell steps only; lowest routes found)

R = acetamido: CC(=O)NCC(=O)S → CNC(C)=O.O=C=S

barrier, kcal/mol
C=C(C)CC(=O)S → C=C(C)C.O=C=S: 33.7 ± 0.5
CC(=O)NCC(=O)S → CNC(C)=O.O=C=S: 50.5 ± 0.6
N#Cc1ccc(CC(=O)S)cc1 → Cc1ccc(C#N)cc1.O=C=S: 69.6 ± 0.8
N#CCC(=O)S → CC#N.O=C=S: 70.0 ± 0.4
O=C(S)Cc1cccs1 → Cc1cccs1.O=C=S: 70.0 ± 0.7
Nc1ccc(CC(=O)S)cc1 → Cc1ccc(N)cc1.O=C=S: 70.1 ± 0.8
O=C(S)Cc1ccncc1 → Cc1ccncc1.O=C=S: 70.2 ± 0.7
O=C(S)CBr → CBr.O=C=S: 70.3 ± 0.3
COc1ccc(CC(=O)S)cc1 → COc1ccc(C)cc1.O=C=S: 70.3 ± 0.8
O=C(S)CS → CS.O=C=S: 70.3 ± 0.4
O=C(S)Cc1ccc(C(F)(F)F)cc1 → Cc1ccc(C(F)(F)F)cc1.O=C=S: 70.4 ± 1.0
O=C(S)Cc1ccccc1 → Cc1ccccc1.O=C=S: 70.4 ± 0.7
O=C(S)C[SiH3] → C[SiH3].O=C=S: 70.5 ± 0.3
O=C(S)Cc1ccc(F)cc1 → Cc1ccc(F)cc1.O=C=S: 70.5 ± 0.8
Cc1ccc(CC(=O)S)cc1 → Cc1ccc(C)cc1.O=C=S: 70.6 ± 0.8
COC(=O)CC(=O)S → COC(C)=O.O=C=S: 70.6 ± 0.6
O=C(S)Cc1ccc(Cl)cc1 → Cc1ccc(Cl)cc1.O=C=S: 70.8 ± 0.8
C#CCC(=O)S → C#CC.O=C=S: 71.2 ± 0.4
O=C(S)Cc1ccco1 → Cc1ccco1.O=C=S: 71.4 ± 0.6
CC#CCC(=O)S → CC#CC.O=C=S: 71.5 ± 0.5
CC(C)CC(=O)S → CC(C)C.O=C=S: 71.5 ± 0.5
O=C(S)CC1CCC1 → CC1CCC1.O=C=S: 71.5 ± 0.6
O=C(S)CC1CC1 → CC1CC1.O=C=S: 71.5 ± 0.5
CCCC(=O)S → CCC.O=C=S: 71.6 ± 0.4
C=CCCC(=O)S → C=CCC.O=C=S: 71.8 ± 0.5
O=C(S)CC1CO1 → CC1CO1.O=C=S: 71.8 ± 0.5
CP(C)CC(=O)S → CP(C)C.O=C=S: 71.9 ± 0.5
CC(=O)CCC(=O)S → CCC(C)=O.O=C=S: 72.0 ± 0.6
O=C(S)CCCl → CCCl.O=C=S: 72.1 ± 0.4
O=C(S)CC(F)(F)F → CC(F)(F)F.O=C=S: 72.2 ± 0.6
CCC(=O)S → CC.O=C=S: 72.2 ± 0.3
NCCC(=O)S → CCN.O=C=S: 72.3 ± 0.4
O=C(S)CCc1ccccc1 → CCc1ccccc1.O=C=S: 72.4 ± 0.8
O=C(S)CC(F)F → CC(F)F.O=C=S: 72.4 ± 0.5
O=C(S)CCF → CCF.O=C=S: 72.4 ± 0.4
O=C(S)CO → CO.O=C=S: 72.4 ± 0.3
C#CCCC(=O)S → C#CCC.O=C=S: 72.5 ± 0.5
CC(=O)S → C.O=C=S: 72.6 ± 0.3
O=C(S)CB(O)O → CB(O)O.O=C=S: 72.7 ± 0.5
O=C(S)CCl → CCl.O=C=S: 72.7 ± 0.3
CS(=O)(=O)CC(=O)S → CS(C)(=O)=O.O=C=S: 73.0 ± 0.6
O=C(S)CCCO → CCCO.O=C=S: 73.1 ± 0.5
CC(C)(C)CC(=O)S → CC(C)(C)C.O=C=S: 73.3 ± 0.6
N#CCCC(=O)S → CCC#N.O=C=S: 73.4 ± 0.5
O=C(S)CCO → CCO.O=C=S: 74.1 ± 0.4
NCC(=O)S → CN.O=C=S: 75.2 ± 2.1
COCC(=O)S → COC.O=C=S: 75.6 ± 0.4
O=C(O)CCC(=O)S → CCC(=O)O.O=C=S: 75.8 ± 0.6
O=C(S)COC(F)(F)F → COC(F)(F)F.O=C=S: 75.8 ± 0.6
CC(=O)OCC(=O)S → COC(C)=O.O=C=S: 75.8 ± 0.6